Calculated relative energies of isomers, kcal/mol (electronic energies, gas phase; best shapes found; ±0.6 kcal/mol)

isomer,energy
CC(=O)SCC(C)C,0.0
C[C@@H]1CS[C@@](C)(O)C1,0.8
CC(=O)CC(C)CS,7.7
C/C(O)=C/C(C)CS,18.7
CC(=S)CC(C)CO,20.0

isomer,energy
CC(C)(C)/C=C/CO,0.0
CC(C)(C)C1CCO1,7.2
CC(C)(C)C1[CH-]C[OH+]1,99.5